Computed barriers and reaction energies (electronic energies, gas phase; relative to separate molecules; ±3 kJ/mol)

C[C:1](C#N)=[CH2:2].c1c[cH:4]o[cH:3]1 → C[C@@:1]1(C#N)[CH2:2][C@@H:3]2C=C[C@H:4]1O2 ([4+2] cycloaddition): formed C1–C4, C2–C3; activation energy 89 kJ/mol; ΔE -50 kJ/mol

N#CC(=[CH2:1])[CH3:2].c1c[cH:3][cH:4]o1 → N#CC([CH2:1][CH:4]1OC=C[CH2:3]1)=[CH2:2] (addition): broken C2–H5; formed C1–C4, H5–C3; activation energy 159 kJ/mol; ΔE -27 kJ/mol

CC(C#[N:2])=[CH2:1].c1c[cH:3][cH:4]o1 → CC1=C=[N:2][C@@H:3]2C=CO[C@@H:4]2[CH2:1]1 ([4+2] cycloaddition): formed C1–C4, N2–C3; activation energy 169 kJ/mol; ΔE 118 kJ/mol

N#CC(=[CH2:1])[CH3:2].c1c[cH:3][cH:4]o1 → N#CC([CH2:1][CH:3]1C=CO[CH2:4]1)=[CH2:2] (addition): broken C2–H5; formed C1–C3, H5–C4; activation energy 184 kJ/mol; ΔE -14 kJ/mol

CC(C#[N:2])=[CH2:1].c1c[cH:3][cH:4]o1 → CC1=C=[N:2][C@@H:4]2OC=C[C@@H:3]2[CH2:1]1 ([4+2] cycloaddition): formed C1–C3, N2–C4; activation energy 205 kJ/mol; ΔE 123 kJ/mol

C[C:2]#[C:1]C#N.c1c[cH:4]o[cH:3]1 → C[C:2]1=[C:1](C#N)[C@@H:4]2C=C[C@H:3]1O2 ([4+2] cycloaddition): formed C1–C4, C2–C3; activation energy 101 kJ/mol; ΔE -62 kJ/mol

CC#C[C:1]#[N:2].c1c[cH:4]o[cH:3]1 → CC#C[C:1]1=[N:2][C@@H:4]2C=C[C@H:3]1O2 ([4+2] cycloaddition): formed C1–C3, N2–C4; activation energy 144 kJ/mol; ΔE 63 kJ/mol

C[C:2]#CC#[N:1].c1c[cH:3][cH:4]o1 → C[C:2]1=C=C=[N:1][C@H:3]2C=CO[C@@H:4]12 ([4+2] cycloaddition): formed N1–C3, C2–C4; activation energy 175 kJ/mol; ΔE 162 kJ/mol

N#C[C:1]#C[CH3:2].c1c[cH:3][cH:4]o1 → N#C[C:1](=C=[CH2:2])[CH:3]1C=CO[CH2:4]1 (addition): broken C2–H5; formed C1–C3, H5–C4; activation energy 183 kJ/mol; ΔE -12 kJ/mol